Lowest calculated barriers found (gas phase, no zero-point energy; reactants and products apart; closed-shell steps only; from a machine-learned potential)

reaction, reaction energy, barrier (kcal/mol)
C=C/C(C)=C(/C)C(N)NO >> CC1=CC[NH2+]C(NO)[C-]1C  35.0 ± 0.7  40.5 ± 0.7
C=C/C(C)=C(/C)C(N)NO >> C=C=C(C)/C(C)=C/NO.N  25.2 ± 0.7  75.7 ± 2.1
C/C(C=N)=C1/NC(O)S1 >> C/C(C=N)=C([S-])/[NH+]=C\O  -9.6 ± 0.6  27.3 ± 0.7
C/C(C=N)=C1/NC(O)S1 >> CC(C=N)C(=S)NC=O  -15.5 ± 0.6  56.1 ± 0.6
N=NC1OCO1.O[C@@H]1[C@@H]2C[C@]12Br >> C=C(Br)C(O)[CH-]/[NH+]=N/C1OCO1  -39.5 ± 0.8  53.7 ± 0.9
C#CN/C=C\C.C=CC/C=C/O >> C=CCCC(O)C=C=N/C=C\C  -39.2 ± 0.8  30.2 ± 0.8
BC1(CC)CCCO1 >> CCC12[BH2-][O+]1CCC2  -6.8 ± 0.6  3.1 ± 0.6
BC1(CC)CCCO1 >> CCC1BCCCO1  -9.9 ± 0.6  9.4 ± 0.6
BC1(CC)CCCO1 >> [BH3-]C1CC[O+]=C1CC  8.1 ± 0.6  20.9 ± 0.6
BC1(CC)CCCO1 >> C[BH2-]CC1=[O+]CCC1  4.8 ± 0.6  42.1 ± 0.6
BC1(CC)CCCO1 >> C=CC[BH2-]C(=[OH+])CC  10.6 ± 0.6  67.5 ± 0.6
BC1(CC)CCCO1 >> B/C(=C\CCO)CC  5.2 ± 0.6  75.7 ± 0.6
BC1(CC)CCCO1 >> B=C(CC)CCCO  24.1 ± 0.6  80.2 ± 0.6
N#CC1CN=N1 >> C=CC#N.N#N  -62.8 ± 0.4  25.0 ± 2.1
N#CC1CN=N1 >> C=N/N=C/C#N  -10.6 ± 0.4  32.7 ± 0.4
N#CC1CN=N1 >> C=N/N=C\C#N  -9.8 ± 0.4  37.3 ± 0.5
C=C1CC(N)(OC)N=C1C >> C=C1CC(N)=NC1C.C=O  14.3 ± 0.7  43.6 ± 0.7
C=C1CC(N)(OC)N=C1C >> C=C1CC(=N)N=C1C.CO  13.0 ± 0.7  54.5 ± 0.7
C=C1CC(N)(OC)N=C1C >> C=C(CC(=N)OC)C(C)=N  8.1 ± 0.7  59.9 ± 0.7
C=C1CC(N)(OC)N=C1C >> COC1=NC(C)=C(CN)C1  -0.4 ± 0.7  68.0 ± 0.7
C=C1CC(N)(OC)N=C1C >> C=C1CC(N)(OC)NC1=C  9.3 ± 0.7  73.5 ± 0.7
CC(O)C(=N)N(P)C=N >> CC(OC=N)C(=N)NP  -5.7 ± 0.6  71.6 ± 0.6
BC1CC(=C(C#CCl)OC)C1 >> BC1C=C(C(=C=CCl)OC)C1  -8.2 ± 0.8  38.3 ± 0.8
BC1CC(=C(C#CCl)OC)C1 >> BC1CC(=C=C=CCl)C1.C=O  13.8 ± 0.8  52.1 ± 0.8
BC1CC(=C(C#CCl)OC)C1 >> C/[O+]=C1/C(Cl)=C2[BH2-][C@H]3C[C@]21C3  4.9 ± 0.8  57.2 ± 0.8
C=C(N)COC(C)C=S >> CC1CSCC(=N)CO1  -16.9 ± 0.6  35.4 ± 0.7
C=C(N)COC(C)C=S >> C=C(N)CO/C(C)=C\S  -1.9 ± 0.6  35.7 ± 0.6
C=C(N)COC(C)C=S >> CC1=CSC(C)(N)CO1  -25.0 ± 0.6  37.0 ± 0.6
C=C(N)COC(C)C=S >> CC(=N)COC(C)C=S  -2.5 ± 0.6  64.9 ± 0.6
CCC1=C(COC)S1 >> CCC(=C=S)COC  -24.2 ± 0.6  35.3 ± 2.1
CCC1=C(COC)S1 >> COC[C@@H]1C(=S)[C@H]1C  -9.8 ± 0.6  41.2 ± 0.6
CCC1=C(COC)S1 >> C=C1SC1CC.C=O  -10.6 ± 0.6  41.8 ± 0.6
CCC1=C(COC)S1 >> CC=C=C(S)COC  -12.2 ± 0.6  44.4 ± 0.6
CC[C@@H]1CC[C@@H](O)[C@H]1S >> CCC1=CC(O)CC1.S  19.8 ± 0.6  63.5 ± 0.7
CC[C@@H]1CC[C@@H](O)[C@H]1S >> CC[C@@H]1CC=C[C@H]1S.O  13.4 ± 0.6  70.4 ± 0.6
CC[C@@H]1CC[C@@H](O)[C@H]1S >> CCCCCC(O)C=S  16.9 ± 0.6  73.0 ± 0.6
CC[C@@H]1CC[C@@H](O)[C@H]1S >> CCC(C=S)CCCO  19.7 ± 0.6  74.9 ± 0.6
CC[C@@H]1CC[C@@H](O)[C@H]1S >> CCC(CS)CCC=O  10.4 ± 0.6  84.4 ± 0.6
CC[C@@H]1CC[C@@H](O)[C@H]1S >> CCC(CC)C(S)C=O  11.8 ± 0.6  88.2 ± 0.6
CC[C@@H]1CC[C@@H](O)[C@H]1S >> CC[C@@H]1C[C@@H](O)C[C@H]1S  2.2 ± 0.6  102.1 ± 0.7